Computed reactions and their energies (gas phase, no zero-point energy; relative to separate molecules; from a machine-learned potential, ±3 kJ/mol)

# CC(=O)N(C)O.CC1OC=CS1
* CC(=O)N(C)O[C@@H]1CO[C@@H](C)S1, ΔE = -58 kJ/mol
* CC(=O)N(C)O[C@@H]1CO[C@H](C)S1, ΔE = -60 kJ/mol
# CC1=C(CN)N=COC1C
* C/C=C(C)\C(CN)=N/C=O, ΔE = 26 kJ/mol
* CC1=C(C)C(CN)=NCO1, ΔE = 4 kJ/mol
* C=C1C(CN)=NCOC1C, ΔE = 34 kJ/mol
* CC1=COC(C)N=C1CN, ΔE = 6 kJ/mol
* C[C@@]12C[C@@H]1OCN=C2CN, ΔE = 82 kJ/mol
* C[C@@H]1C(CN)=N[C@H]2O[C@@]12C, ΔE = 48 kJ/mol